Easiest reactions found, calculated (electronic energies, gas phase; products apart)

product, reaction energy, barrier (kJ/mol)

C/N=C/C1(C)CCN=C1F
CN[C@@H]1[C@]2(C)CC=N[C@]12F	76 ± 3	211 ± 3
C=N[C@@H]1[C@]2(C)CCN[C@]12F	92 ± 3	268 ± 3
C=[N+]1[CH-][C@@]2(C)CCN[C@@]12F	164 ± 3	303 ± 3
C.C/N=C/C1=C(F)N=CC1	82 ± 3	322 ± 9  (loss of methane)
C=N/C=C(/C)CC/N=C/F	77 ± 3	370 ± 3


CNC1=C(S)CC1
C=C(S)C(=C)NC	-25 ± 2	143 ± 2  (ring opening)
C/N=C1\CCC1=S.[H][H]	124 ± 2	241 ± 2  (loss of hydrogen)


CO[C@@]1(C)CS[C@H]1N
COC(C)(C=N)CS	14 ± 2	162 ± 2
C[OH+][C-](C)CSC=N	321 ± 2	374 ± 2


C=CC(=O)/C(C)=N\CC
C=C/C(O)=C(C)/N=C/C	-20 ± 3	144 ± 3  ([1,5] hydrogen shift)
C/C=N/C1(C)CCC1=O	-15 ± 3	241 ± 9
C=C=C(O)/C(C)=N\CC	97 ± 3	296 ± 3  ([1,3] hydrogen shift)
C=C/C(OC)=C(\C)N=C	88 ± 3	312 ± 3  ([1,5] shift of a group)